Loss of hydrogen cyanide, calculated barrier (gas phase, electronic energies; closed-shell steps only; ±0.6 kcal/mol)

(barrier; kcal/mol)
C=NC=C=C(C)C | C#CC(C)C.C#N | 48.0
CN(C)NC#N | C#N.C=[N+](C)[NH-] | 53.1
CCC(C)(N)NC=N | C#N.CCC(C)(N)N | 65.9
N=C[N+]1=C(C(F)=S)O[BH2-]C1 | C#N.FC(=S)C1=[NH+]C[BH2-]O1 | 77.5
C=C(Br)C(F)CC=N | C#N.C=C(Br)C(C)F | 102.4
CC(C)(CCl)CCC=N | C#N.CCC(C)(C)CCl | 105.2